Partners for O=C=CCC(F)F: lowest calculated barriers found (electronic energies, gas phase; relative to separate molecules; closed-shell steps only; machine-learned potential)

| partner | products | barrier (kcal/mol) | reaction energy (kcal/mol) |
|---|---|---|---|
| hydrogen chloride | O=C(Cl)CCC(F)F | 16 ± 1 | -29 ± 1 |
| 1-methoxybutadiene | CO/C=C\[C@H]1CC(=O)[C@@H]1CC(F)F | 27 ± 2 | -27 ± 1 |
| pyridine | O=C1[C@H]2C=C[C@H](N=C2)[C@@H]1CC(F)F | 37 ± 1 | -11 ± 1 |
| hydrogen cyanide | O=C1N=CC1CC(F)F | 37 ± 1 | -9 ± 1 |
| trimethylphosphine | CC(=O)C(CC(F)F)P(C)C | 57 ± 1 | -30 ± 1 |